Isomers by computed energy, kcal/mol (gas phase, no zero-point energy; best shapes found; machine-learned potential)

| isomer | energy |
|---|---|
| NC(=O)C(Cc1ccncc1)N=O | 0.0 |
| N=C(O)C(Cc1ccncc1)N=O | 14.6 ± 0.9 |
| NC(=O)C(C=C1C=C[N-]C=C1)[NH+]=O | 25.2 ± 2.2 |

| isomer | energy |
|---|---|
| O/N=C(\CCF)c1ccccc1 | 0.0 |
| O/N=C(/CCF)c1ccccc1 | 2.4 ± 0.8 |
| [O-]/[NH+]=C(/CCF)c1ccccc1 | 10.6 ± 0.8 |
| O=NC(CCF)c1ccccc1 | 19.6 ± 0.8 |

| isomer | energy |
|---|---|
| C[BH-]1CC[NH2+]1 | 0.0 |
| CBCCN | 8.0 ± 0.3 |
| C[BH2-]CC=[NH2+] | 25.0 ± 0.3 |

| isomer | energy |
|---|---|
| CCC/C=C/Bc1ccncc1 | 0.0 |
| B(CC1CCC1)c1ccncc1 | 11.3 ± 0.8 |
| C1=C[C@H]2B(CC3CCC3)[C@@H]2C=N1 | 76.7 ± 0.8 |

| isomer | energy |
|---|---|
| C/C(C=O)=N/O | 0.0 |
| CC1=NOC1O | 14.2 ± 0.4 |
| C/C=[N+](/[O-])C=O | 14.7 ± 0.4 |
| CC(C=O)N=O | 18.4 ± 0.4 |
| C/C=C/ON=O | 30.7 ± 0.4 |

| isomer | energy |
|---|---|
| NC1COCC1=O | 0.0 |
| N[C@H]1CO[C@@H]1C=O | 21.9 ± 0.5 |
| COC1(C=N)CO1 | 33.8 ± 0.5 |
| NC1=C(CO)OC1 | 34.4 ± 0.5 |
| N[C@H]1CO[C@@]12CO2 | 36.4 ± 0.5 |